Addition, calculated (gas phase, no zero-point energy; relative to separate molecules; closed-shell steps only; from a machine-learned potential)

barrier, reaction energy in kcal/mol
CC(C)=C(C)O.N#CN1COO1 | C=C(O)C(C)(C)C(=N)N1COO1 | 26 ± 1 | -24 ± 1
C#CC1(N)C=C1.C/C(F)=C(\O)P | C=C(F)C(O)(P)C(=C)C1(N)C=C1 | 41 ± 1 | -38 ± 1
C=CC(=C)OC.CC(=O)OCC(=O)O | C=CC(C)(OC)OC(=C)OCC(=O)O | 46 ± 1 | +16 ± 1
C=CC=C.O=C(O)CF | C/C=C\CC(F)C(=O)O | 51 ± 2 | -25 ± 1
CCCC(=O)O.c1ccoc1 | C[C@H](CC(=O)O)[C@H]1C=CCO1 | 69 ± 1 | -5 ± 1
C=CN(C)C.COCCC(=O)O | CO[C@H](CC(=O)O)[C@@H](C)N(C)C | 76 ± 1 | -20 ± 1